Isomers, calculated energies in kcal/mol (gas phase, no zero-point energy; best shapes found; machine-learned potential, ±0.6 kcal/mol)

CC/N=C(\OC)C(C)Cl < CC/N=C(/CCCl)OC < CCN/C(OC)=C(\C)Cl
0, 1, 10

---

C[C@H]1CN[C@H](C)N1N < CCNCC(C)N=N < CCNC/C(C)=[NH+]/[NH-]
0, 9, 22

---

C[C@H]1C[C@@H]2CCO[C@@H]2N1 < C[C@H]1C[C@H](CCO)C=N1 < C/C=N\C=C(/C)CCO < C[C@H]1C[C@H](CCO)[C]N1
0, 8, 25, 42

---

C=C[C@@]1(C)C(=N)[C@@H](C)N[C@@H]1C < C=C[C@H](C)[C@@H](C)N1C(=N)[C@H]1C < C=C[C@]1(C)[C@@H](C)N2[C@H](C)[C@@]21N
0, 33, 34

---

N#CC(=O)CCCl < [O-][N+]#C/C=C\CCl < [O-][N+]#CC1(Cl)CC1 < ON=C=C1CC1Cl < O=NC#CCCCl
0, 55, 68, 84, 86

---

CC[C@]1(C)O[C@@H](O)C(=S)C1=N < CCC(C)(OC=O)C(=N)C=S < CCC(C)(O)C(=N)C(=S)C=O < CCC1(C)O[SH+]/C(=C/[O-])C1=N
0, 2, 9, 36